[1,3] hydrogen shift, calculated (electronic energies, gas phase; closed-shell steps only)

barrier, reaction energy in kJ/mol
CC(C)(CS)C(Br)CN>>CC(C)(CS)[C-](Br)C[NH3+]  283 ± 3  263 ± 3
CCOC(=O)CN(C)C>>CCO/C(O)=C\N(C)C  305 ± 3  121 ± 3
CP(C)/C=[NH+]/[BH2-]O>>CP(C)CNBO  102 ± 2  -171 ± 2
CC(=O)Nc1cc(C(C)(C)C)[nH]n1>>CC(=O)/N=c1\cc(C(C)(C)C)[nH][nH]1  257 ± 4  95 ± 4
CC1=C(O)[C@@H](C)[C@@]12CN[C@H]2S>>CC1=C(O)[C@@H](C)[C@@]12C[NH2+][C@H]2[S-]  119 ± 3  62 ± 3
FCc1cc(S)[nH]n1>>FCc1cc([SH2+])n[n-]1  273 ± 2  246 ± 2
CC(C)(C)c1cc(O)n[nH]1>>CC(C)(C)C1=[NH+]N=C([O-])C1  331 ± 3  94 ± 3
Nc1ccn[nH]1>>[NH3+]c1cc[n-]n1  236 ± 2  168 ± 2
COc1ccn[nH]1>>C[OH+]c1cc[n-]n1  301 ± 2  268 ± 2
Fc1cc(CCl)n[nH]1>>FC1=C/C(=C\Cl)NN1  333 ± 2  126 ± 2